Calculated reactions, lowest barriers found (gas phase, electronic energies; reactants and products apart; closed-shell steps only)

N#CC1CCS1.O=C=C(S)C=O
  O=C/C(S)=C(/O)N=C=C1CCS1   barrier 148 ± 4 kJ/mol, ΔE 24 ± 4 kJ/mol  (addition)
  N=C(SC(=C=O)C=O)C1CCS1   barrier 155 ± 4 kJ/mol, ΔE -55 ± 4 kJ/mol  (addition)
  O=C=C(S)C(O)N=C=C1CCS1   barrier 167 ± 4 kJ/mol, ΔE 71 ± 4 kJ/mol  (addition)
  O=CC1(S)SCCC=C=NC1=O   barrier 175 ± 9 kJ/mol, ΔE -38 ± 4 kJ/mol

C=C=C(N=C)C1=CC1
  C#C/C(=N\C)C1=CC1   barrier 171 ± 2 kJ/mol, ΔE -5 ± 2 kJ/mol  ([1,5] hydrogen shift)
  C#N.CC#CC1=CC1   barrier 188 ± 2 kJ/mol, ΔE -4 ± 2 kJ/mol  (loss of hydrogen cyanide)
  C=CC(N=C)=C1C=C1   barrier 225 ± 2 kJ/mol, ΔE -37 ± 2 kJ/mol  ([1,5] hydrogen shift)

Cl/C=C1/CCNN1
  C=N.N=C1CC1Cl   barrier 301 ± 9 kJ/mol, ΔE 152 ± 2 kJ/mol
  Cl[C@H]1[C@@H]2CCNN12   barrier 306 ± 2 kJ/mol, ΔE 86 ± 2 kJ/mol
  ClCC1=NNCC1   barrier 326 ± 9 kJ/mol, ΔE -50 ± 2 kJ/mol
  Cl/C=C1/C[CH-]N[NH2+]1   barrier 363 ± 2 kJ/mol, ΔE 355 ± 2 kJ/mol  (hydrogen shift)

N=C(Cl)OC1(F)CC=C1F
  O=C(Cl)NC1CC(F)=C1F   barrier 138 ± 3 kJ/mol, ΔE -79 ± 3 kJ/mol  ([3,3] sigmatropic shift)
  C=C/C(F)=C(/F)OC(=N)Cl   barrier 178 ± 3 kJ/mol, ΔE -8 ± 3 kJ/mol  (ring opening)
  Cl.N#COC1(F)CC=C1F   barrier 218 ± 3 kJ/mol, ΔE 73 ± 3 kJ/mol  (loss of hydrogen chloride)
  N#CCl.OC1(F)CC=C1F   barrier 281 ± 3 kJ/mol, ΔE 59 ± 3 kJ/mol
  N[C@]1(Cl)O[C@]2(F)C=C[C@]12F   barrier 308 ± 3 kJ/mol, ΔE 40 ± 3 kJ/mol
  F[C@]12CC[C@@]1(F)N=C(Cl)O2   barrier 310 ± 3 kJ/mol, ΔE -100 ± 3 kJ/mol

C/C=C/C(N)(O)CNC
  C/C=C/C(=O)CNC.N   barrier 197 ± 3 kJ/mol, ΔE 36 ± 3 kJ/mol  (loss of ammonia)
  C/C=C/C(=N)CNC.O   barrier 212 ± 3 kJ/mol, ΔE 49 ± 3 kJ/mol  (loss of water)
  C=C/C=C(/O)CNC.N   barrier 347 ± 3 kJ/mol, ΔE 71 ± 3 kJ/mol  (loss of ammonia)
  C/C=C/C(N)=O.CNC   barrier 353 ± 3 kJ/mol, ΔE 4 ± 3 kJ/mol  (loss of dimethylamine)
  C=CC.CNCC(=N)O   barrier 409 ± 3 kJ/mol, ΔE 54 ± 3 kJ/mol  (loss of propene)

C[C@H](CN)[Si@H](C=S)COC=N
  C=S.C[C@H](CN)[Si@H]1COC=N1   barrier 196 ± 3 kJ/mol, ΔE -13 ± 3 kJ/mol
  C=N.CC[SiH](C=S)COC=N   barrier 438 ± 3 kJ/mol, ΔE 106 ± 3 kJ/mol

CC=C=C(O)/C(Cl)=C/C
  C/C=C1/C(O)=C(Cl)C1C   barrier 134 ± 3 kJ/mol, ΔE -40 ± 3 kJ/mol  (ring closure (ring of 4))
  CC#CC(O)=C=CC.Cl   barrier 269 ± 3 kJ/mol, ΔE 132 ± 3 kJ/mol  (loss of hydrogen chloride)
  C=C/C(Cl)=C(O)\C=C\C   barrier 273 ± 3 kJ/mol, ΔE -82 ± 3 kJ/mol  ([1,5] hydrogen shift)
  C=C/C(Cl)=C(O)/C=C/C   barrier 328 ± 3 kJ/mol, ΔE -67 ± 3 kJ/mol  ([1,5] hydrogen shift)

CP1CC=CN1
  C=PC/C=C\N   barrier 248 ± 2 kJ/mol, ΔE 118 ± 2 kJ/mol
  C=PCCC=N   barrier 253 ± 2 kJ/mol, ΔE 120 ± 2 kJ/mol
  CC1[CH-][NH+]=PC1   barrier 272 ± 2 kJ/mol, ΔE 96 ± 2 kJ/mol
  CP1=CC=CN=1.[H][H]   barrier 317 ± 2 kJ/mol, ΔE 114 ± 2 kJ/mol  (loss of hydrogen)
  C.C1=CN=PC1   barrier 351 ± 2 kJ/mol, ΔE 88 ± 2 kJ/mol  (loss of methane)